Calculated reactions, lowest barriers found (gas phase, no zero-point energy; reactants and products apart; closed-shell steps only; from a machine-learned potential)

C/C(S)=C(\C)C(C)(C)CO
  C=O.CC(C)=C(C)C(C)S   activation energy 189 ± 3 kJ/mol; ΔE = 63 ± 3 kJ/mol  (loss of formaldehyde)
  CC(=S)C(C)=C(C)C.CO   activation energy 254 ± 3 kJ/mol; ΔE = 69 ± 3 kJ/mol  (loss of methanol)
  C[C@H](S)[C@]1(C)OCC1(C)C   activation energy 290 ± 3 kJ/mol; ΔE = -2 ± 3 kJ/mol


CS(=O)(=O)CN(C=O)Cc1cccs1
  C=C1SC=CC1O/C=N\CS(C)(=O)=O   activation energy 253 ± 4 kJ/mol; ΔE = 149 ± 4 kJ/mol  ([3,3] sigmatropic shift)
  CS1(=O)=CN(C=O)CC2(CC=CS2)O1   activation energy 337 ± 5 kJ/mol; ΔE = 241 ± 4 kJ/mol
  C=S(C)(=O)O.O=C/N=C/c1cccs1   activation energy 395 ± 5 kJ/mol; ΔE = 271 ± 4 kJ/mol
  CS(=O)(=O)CN(C=O)CC=C=CC=S   activation energy 442 ± 4 kJ/mol; ΔE = 189 ± 4 kJ/mol


ClC#C[C@H]1C[C@H]2N[C@@H]12
  ClC#CC1[CH-][NH+]=CC1   activation energy 187 ± 9 kJ/mol; ΔE = 12 ± 2 kJ/mol  (ring opening)
  ClC=C=CCC1C=N1   activation energy 198 ± 2 kJ/mol; ΔE = -9 ± 2 kJ/mol
  ClC1=C=CCC=CN1   activation energy 305 ± 9 kJ/mol; ΔE = -134 ± 2 kJ/mol


C[C@H]1C[C@@]1(N)F.NC(=S)C=O
  C[C@H]1C[C@]1(F)N[C@H](O)C(N)=S   activation energy 113 ± 3 kJ/mol; ΔE = -55 ± 3 kJ/mol  (addition)
  C[C@H]1C[C@]1(F)N[C@](N)(S)C=O   activation energy 152 ± 3 kJ/mol; ΔE = 13 ± 3 kJ/mol  (addition)
  C[C@H]1C[C@]1(F)NC=O.NC=S   activation energy 254 ± 3 kJ/mol; ΔE = -21 ± 3 kJ/mol